Computed activation energies (gas phase, no zero-point energy; closed-shell steps only)

product, barrier (kJ/mol)

# [BH3-]C(C=[N+](C)C)C(C)(C)C
BC(CN(C)C)C(C)(C)C	16 ± 3  ([1,3] hydrogen shift)
C.C[N+]1=CC(C(C)(C)C)[BH2-]1	360 ± 3  (loss of methane)
CC(C)C.[BH3-]C=C=[N+](C)C	428 ± 3

---

# C=C1C[C@@H](C)[C@]2(O)O[C@]12F
C=C1C[C@@H](C)C(=O)[C@@]1(O)F	104 ± 3
C=C1[C]OC(=O)C(C)C1.F	287 ± 3  (loss of hydrogen fluoride)

---

# C=C1CCNOC1C
C/C=C(\C)CCN=O	214 ± 2
C=C(CCN)C(C)=O	254 ± 9
C[C@@H]1ON2CC[C@]12C	375 ± 2

---

# C[C@@H](O)[C@@H](S)C(=S)[C@@H](Cl)OF
C[C@@H](O)[C@@H](S)C(F)=S.O=CCl	96 ± 9
C[C@@H](O)[C@@H](S)[C-]1[S+]2OC12Cl.F	103 ± 4  (loss of hydrogen fluoride)
C[C@@H](O)[C@@H](S)C(=S)C(=O)Cl.F	174 ± 9  (loss of hydrogen fluoride)

---

# C=C(C)CO/C(O[BH2-]C)=[O+]/C
BOC(C)(OC)OCC(=C)C	133 ± 3  ([1,3] shift of a group)
C.C=C(C)COC(=O)OBC	210 ± 3  (loss of methane)

---

# CC1(C)[C@@H](O)[C@H]2C=C[C@]1(O)N2
CC(C)=CO.Oc1ccc[nH]1	190 ± 3  (retro-[4+2] cycloaddition)
CC1(C)C(=O)C=C[C@@H](N)[C@@H]1O	226 ± 3
CC1(C)[C@@H](O)C=C[C@@H]2N[C@@]21O	258 ± 9  ([1,3] shift of a group)
CC(C)[C@@H](O)[C@H]1C=CC(=O)N1	333 ± 3
CC1(C)[C@@H](O)[C@H]2C[C@@H]3N2[C@@]31O	349 ± 9